[1,3] hydrogen shift, calculated (electronic energies, gas phase; closed-shell steps only; ±0.6 kcal/mol)

reaction energy in kcal/mol
CC1(Cl)NCNC1=O → CC1(Cl)NCN=C1O: +9.8
COBCC(C)CNCS → COBCC(C)C[NH2+]C[S-]: +17.7
C/C=C/C(=O)C(N)=S → C/C=C/C(=O)C(=N)S: +13.6
N#CC1(F)CCCC1=S → N#CC1(F)CCC=C1S: -2.6
NCC1CCN1NC=S → NCC1CCN1/N=C/S: +7.5